Loss of hydrogen cyanide, calculated barrier (electronic energies, gas phase; closed-shell steps only; machine-learned potential)

barrier in kJ/mol
C=C=C(N=C)O/C=N/N | C#N.CC#CO/C=N/N | 200 ± 3
C=NCC(CC)CC | C#N.CCC(C)CC | 327 ± 9
COCC(Br)CCC#N | C#N.C=CC(Br)COC | 441 ± 3
C=NS/C(Cl)=C/C(C)=C/O | C#N.C/C(=C\O)CC(=S)Cl | 150 ± 3
C=NC1(N)CC=N1 | C#N.NC1=NCC1 | 183 ± 2
C=NC1N=CC(C)=C1S | C#N.CC1=C(S)C=NC1 | 192 ± 3
N#CC1(F)CSSCN1C=N | C#N.N#CC1(F)CSSCN1 | 309 ± 3
C=C(N)C(O)OC=N | C#N.C[C@@]1(N)O[C@@H]1O | 225 ± 2
CNC(C=N)C(C)C | C#N.CNCC(C)C | 424 ± 2
C=NC1([SiH3])CCC1=S | C#N.[SiH3]C1=C(S)CC1 | 166 ± 2
C=NC1N=CC(C)=C1S | C#N.CC1C=NC=C1S | 213 ± 3
C=NC1CC1=N | C#N.NC1=CC1 | 228 ± 2